Calculated start, saddle point and product (gas phase, electronic energies; from a machine-learned potential, ±0.5 kcal/mol)

C[C@@]1(Cl)C[C@@]1(P)S → CC(Cl)CC(P)=S

Reactant (Å):
C 1.37 -0.66 -1.04
C -0.03 -0.53 -0.50
Cl -1.22 -0.71 -1.80
C -0.39 -1.10 0.83
C -0.36 0.41 0.65
P -1.93 1.35 0.87
S 0.98 1.24 1.49
H 1.47 -1.61 -1.56
H 1.58 0.14 -1.74
H 2.09 -0.62 -0.23
H 0.40 -1.55 1.41
H -1.37 -1.55 0.94
H -2.71 0.68 -0.10
H -1.61 2.42 0.01
H 1.08 2.28 0.65

Transition state (Å), 56.5 kcal/mol above it:
C 1.48 -0.53 -1.05
C 0.04 -0.53 -0.63
Cl -1.12 -0.53 -1.91
C -0.36 -1.05 0.69
C -0.38 0.46 0.85
P -2.00 1.29 1.05
S 0.97 1.27 1.78
H 1.77 -1.54 -1.31
H 1.63 0.12 -1.91
H 2.09 -0.19 -0.21
H 0.41 -1.55 1.26
H -1.33 -1.52 0.73
H -2.62 0.88 -0.16
H -1.60 2.54 0.55
H 0.39 1.06 0.16

Product (Å), at -12.3 kcal/mol:
C 1.35 -0.16 -1.18
C -0.11 -0.47 -0.96
Cl -0.60 -1.84 -2.02
C -0.44 -0.87 0.48
C -0.28 0.29 1.44
P -1.70 1.42 1.57
S 1.01 0.46 2.41
H 1.97 -1.02 -0.92
H 1.52 0.09 -2.23
H 1.65 0.68 -0.56
H 0.21 -1.69 0.79
H -1.47 -1.22 0.52
H -2.03 1.51 0.20
H -0.98 2.63 1.63
H -0.73 0.36 -1.27

Bond lengths, start to saddle to product (Å; atoms in order): C2-C5 1.52, 1.83, 2.52; S7-H15 1.34, 1.73, 4.07; C2-H15 3.23, 1.82, 1.09